Calculated reactions, lowest barriers found (gas phase, electronic energies; reactants and products apart; closed-shell steps only)

product, barrier, reaction energy (kcal/mol)

Start: NCC1=C(/C=C/O)NC1
C=C(CN)C(=N)/C=C/O	29.8 ± 0.6	-16.6 ± 0.6
N/C=C1/CN/C1=C/CO	46.0 ± 0.6	-5.5 ± 0.6
NCC1=C(/[C-]=C/O)[NH2+]C1	79.3 ± 0.6	56.0 ± 0.6

---

Start: C=N[C@H](C=S)[C@H]1C[C@@H]1O
C#N.O[C@H]1C[C@@H]1/C=C/S	33.8 ± 0.6	2.3 ± 0.6
C=N/C(=C/S)[C@H]1C[C@@H]1O	60.8 ± 0.6	-4.5 ± 0.6
C=N[C@H](C=S)[C@@H](C)C=O	71.9 ± 0.6	-17.1 ± 0.6
C=NC(C=S)CCC=O	74.4 ± 0.6	-18.0 ± 0.6
C=NC(C=S)C1C=C1.O	82.9 ± 0.7	37.3 ± 0.6

---

Start: CP(C)CC=N.N#CC1(F)NO1
CP(C)C/C=N/NC(O)(F)C#N	32.6 ± 2.2	-54.2 ± 0.8
CP(CC=N)COC(N)(F)C#N	51.5 ± 2.2	-59.6 ± 0.8

---

Start: C=C(F)CNN.FC1NOC1=S
NN/C=C(\F)C[C@]1(S)ON[C@@H]1F	25.2 ± 0.8	-16.1 ± 0.8

---

Start: CN1C[C@H]2CNC(O)=C1[C@@H]2O
CN1C[C@H]2C[NH2+]C([O-])=C1[C@@H]2O	31.5 ± 0.8	6.0 ± 0.8

---

Start: C[C@H]1CP[C@@](C)(CF)O1
C/C(CF)=P/CC(C)O	61.0 ± 0.6	13.4 ± 0.6
C/C(CF)=P\CC(C)O	62.8 ± 0.6	13.2 ± 0.6
C=CCPC(C)(O)CF	67.0 ± 0.6	14.6 ± 0.6
C/C(=C\F)PCC(C)O	70.8 ± 0.7	12.2 ± 0.6
C=C(CF)PCC(C)O	71.5 ± 0.7	16.3 ± 0.6
CC(=O)C/P=C(/C)CF.[H][H]	76.7 ± 2.1	34.8 ± 0.7
C[C@@]12CC[C@@H](CP1)O2.F	89.2 ± 0.6	-1.9 ± 0.6
CC1=PCC(C)O1.CF	91.6 ± 0.6	16.6 ± 0.6